Easiest reactions found, calculated (gas phase, electronic energies; products apart; closed-shell steps only; ±3 kJ/mol)

CCC/C(=N\N)C(C)=O

| product | barrier (kJ/mol) | reaction energy (kJ/mol) | kind |
|---|---|---|---|
| CCC[C]N(N)C(C)=O | 270 | 163 | [1,2] shift of a group |
| CCC/C([NH+]=N)=C(/C)[O-] | 278 | 73 | [1,2] hydrogen shift |
| C=C(O)/C(CCC)=N/N | 292 | 38 | [1,3] hydrogen shift |
| C=C(N=N)C(C)=O.CC | 310 | 143 | loss of ethane |